Computed activation energies (gas phase, electronic energies; relative to separate molecules; ±3 kJ/mol)

C=C1CN1.O[C@@H]1C[C@H]1SS

| product | barrier (kJ/mol) | kind |
|---|---|---|
| C[C@@]1(SS[C@@H]2C[C@H]2O)CN1 | 137 | addition |
| C[C@@]1(O[C@@H]2C[C@H]2SS)CN1 | 193 | addition |